Computed reactions and their energies (gas phase, electronic energies; reactants and products apart; closed-shell steps only; from a machine-learned potential)

**C/C=C(\OCS[SiH3])C(C)C**
→ CC(C)[C@H]1OCS[SiH2][C@H]1C: ΔE -103 ± 3 kJ/mol
→ C/C=C(\O)C(C)C.C=[S+][SiH2-]: ΔE 219 ± 3 kJ/mol


**OC/C=C(\O)F**
→ C=CC(=O)F.O: ΔE -39 ± 2 kJ/mol  (loss of water)
→ F.O=C=CCO: ΔE 43 ± 2 kJ/mol  (loss of hydrogen fluoride)
→ O=C(F)/C=C\O.[H][H]: ΔE 7 ± 2 kJ/mol  (loss of hydrogen)
→ O=C(F)CCO: ΔE -96 ± 2 kJ/mol  ([1,3] hydrogen shift)
→ C=C(O)F.C=O: ΔE 90 ± 2 kJ/mol  (loss of formaldehyde)


**C#C[C@H]1CO[C@@H](P(C)(C)=O)C1**
→ CP1(C)=C(C=O)[C@H]2CO[C@@H]1C2: ΔE 44 ± 3 kJ/mol
→ C#CC1COC(P(=C)(C)O)C1: ΔE 154 ± 3 kJ/mol  ([1,3] hydrogen shift)
→ C#CC(C=O)CC=P(C)(C)O: ΔE 130 ± 3 kJ/mol


**N#CCCCC(Br)C(=O)O**
→ Br.N#CCC/C=C/C(=O)O: ΔE 71 ± 3 kJ/mol  (loss of hydrogen bromide)
→ OC1(O)N=C=CCCC1Br: ΔE 196 ± 3 kJ/mol
→ N=C1CCCC(Br)=C(O)O1: ΔE 115 ± 3 kJ/mol
→ C=C=N.C=CC(Br)C(=O)O: ΔE 218 ± 3 kJ/mol
→ N#C[C@H]1CC[C@H](Br)C1=O.O: ΔE 77 ± 3 kJ/mol  (loss of water)
→ N#CCCCC(Br)=C=O.O: ΔE 168 ± 3 kJ/mol  (loss of water)
→ N=C=CCCC(Br)C(=O)O: ΔE 112 ± 3 kJ/mol


**C=NO/C(O)=C(/C)S**
→ C#N.CC(S)C(=O)O: ΔE -222 ± 2 kJ/mol  (loss of hydrogen cyanide)
→ C=NC(C)(S)C(=O)O: ΔE -224 ± 2 kJ/mol  ([1,3] shift of a group)
→ CC1=C(O)ONCS1: ΔE -35 ± 2 kJ/mol


**CSC(C)(P)NN**
→ CC(=P)NN.CS: ΔE 53 ± 2 kJ/mol  (loss of methanethiol)
→ C/C(P)=N\N.CS: ΔE 49 ± 2 kJ/mol  (loss of methanethiol)
→ CS/C(C)=N/N.P: ΔE 37 ± 2 kJ/mol


**CPCC=O.C[SiH](C)CO**
→ CPCCO[Si](C)(C)CO: ΔE -188 ± 3 kJ/mol  (addition)
→ C[Si](C)(CO)CPCC=O.[H][H]: ΔE 22 ± 3 kJ/mol


**CC(C)CCC(Br)Oc1ccccc1**
→ CC(C)C/C=C/Br.O=C1C=CC=CC1: ΔE 159 ± 4 kJ/mol
→ CC(C)CCC(=O)Br.c1ccccc1: ΔE -2 ± 4 kJ/mol


**CCSC12CP1C2**
→ C=PC(=C)SCC: ΔE 5 ± 2 kJ/mol
→ CCSC1C=PC1: ΔE 7 ± 2 kJ/mol
→ CCSCC1=PC1: ΔE 47 ± 2 kJ/mol
→ CCSC1(C)C=P1: ΔE 51 ± 2 kJ/mol


**C=CCCC(C=C)c1ccc(C#N)cc1**
→ N#Cc1ccc(C2CC=CCCC2)cc1: ΔE -80 ± 4 kJ/mol


**NP1CCCCC1=O**
→ N=PC1(O)CCCC1: ΔE 87 ± 2 kJ/mol
→ OC12CCCCP1N2: ΔE 88 ± 2 kJ/mol
→ C=CCC/C(O)=P/N: ΔE 122 ± 2 kJ/mol
→ CCCCP=N.[C-]#[O+]: ΔE 123 ± 2 kJ/mol  (loss of carbon monoxide)
→ N/P=C/CCCC=O: ΔE 107 ± 2 kJ/mol
→ N=PCCCCC=O: ΔE 125 ± 2 kJ/mol


**FC(F)(F)c1ccc(CCC(Cl)Br)cc1**
→ Br.FC(F)(F)c1ccc(C/C=C\Cl)cc1: ΔE 80 ± 4 kJ/mol  (loss of hydrogen bromide)
→ C=C(Cl)Br.C=C1C=CC(C(F)(F)F)=CC1: ΔE 246 ± 4 kJ/mol
→ FC(F)(F)C1=C[C@H]2[C@H](C=C1)CC[C@]2(Cl)Br: ΔE 88 ± 4 kJ/mol